Easiest reactions found, calculated (gas phase, electronic energies; reactants and products apart; closed-shell steps only)

From COC(=O)CCCCC(=O)N=[N+]=[N-]

| product | barrier (kJ/mol) | reaction energy (kJ/mol) |
|---|---|---|
| COC(=O)CCCCc1nnno1 | 79 ± 4 | 58 ± 4 |
| COC(=O)CCCCN=C=O.N#N | 119 ± 4 | -217 ± 4 |
| COC(=O)CCCC=C=O.[N-]=[N+]=N | 255 ± 4 | 151 ± 4 |
| C=C(O)N=[N+]=[N-].C=CCC(=O)OC | 291 ± 4 | 195 ± 4 |
| COC(=O)CCCC1NN=NC1=O | 306 ± 4 | 15 ± 4 |

---

From C[C+]1CCC(CF)C1

| product | barrier (kJ/mol) | reaction energy (kJ/mol) |
|---|---|---|
| C[C@H]1[CH+]C[C@H](CF)C1 | 92 ± 2 | 60 ± 2 |
| C[C@H]1CC[C@H]([CH+]F)C1 | 130 ± 2 | 65 ± 2 |
| CC1CC[C+](CF)C1 | 138 ± 2 | 42 ± 2 |
| FCC1CC[CH+]CC1 | 158 ± 2 | 59 ± 2 |
| C[C@H]1C[CH+][C@H](CF)C1 | 158 ± 2 | 83 ± 2 |
| CC1(CF)C[CH+]CC1 | 223 ± 2 | 58 ± 2 |

---

From C=NC.F

| product | barrier (kJ/mol) | reaction energy (kJ/mol) |
|---|---|---|
| CNCF | 124 ± 1 | -62 ± 1 |
| C/N=C\F.[H][H] | 320 ± 1 | 59 ± 1 |
| CN(C)F | 322 ± 2 | 123 ± 1 |
| C=N.CF | 325 ± 1 | 42 ± 1 |

---

From C=NC.CN=[N+]=[N-]

| product | barrier (kJ/mol) | reaction energy (kJ/mol) |
|---|---|---|
| CN1CN(C)N=N1 | 91 ± 2 | -66 ± 2 |
| CN1CN=NN1C | 108 ± 2 | -25 ± 2 |

---

From CC(C)(C)C1C=COC=C1

| product | barrier (kJ/mol) | reaction energy (kJ/mol) |
|---|---|---|
| C#C.CC(C)(C)/C=C\C=O | 329 ± 2 | 208 ± 2 |
| C=CC(C=C=O)C(C)(C)C | 396 ± 9 | 42 ± 2 |
| C=C/C(=C\C=O)C(C)(C)C | 433 ± 2 | 25 ± 2 |
| CC1(C)C[C@H]2COC=C[C@H]21 | 442 ± 2 | 21 ± 2 |

---

From CO[C@H](O)[C@@H]1CO1

| product | barrier (kJ/mol) | reaction energy (kJ/mol) |
|---|---|---|
| CO.O=CC1CO1 | 205 ± 1 | 70 ± 1 |
| COC(=O)CCO | 238 ± 1 | -169 ± 1 |
| COC(O)CC=O | 260 ± 8 | -95 ± 1 |
| COC(O)C(C)=O | 282 ± 9 | -113 ± 1 |
| CO/C(O)=C\CO | 323 ± 1 | -42 ± 1 |